Isomers, calculated energies in kcal/mol (gas phase, electronic energies; best shapes found; machine-learned potential, ±0.6 kcal/mol)

S=C(CS)OCc1ccc(Cl)cc1  0.0
C=C1C=CC(Cl)=CC1SC(=O)CS  17.0
S=C1CS[C@H]2C=C(Cl)C=C[C@@H]2CO1  24.3
CSS[C]OCc1ccc(Cl)cc1  38.4

CC(=O)SCC1CC1  0.0
CC1(S)CC=CCO1  0.8
C=C1CCOC1(C)S  2.9
C=C1OCCCCS1  5.7
C=CCCOC(C)=S  7.1
CC1OCC=CCS1  8.6
C=CCCOC(=C)S  24.9